Substituent effects on [R]CC(=O)OC with vinyl alcohol (addition), computed (gas phase, no zero-point energy; relative to separate molecules; closed-shell steps only; lowest routes found; from a machine-learned potential)

R = dimethylphosphino: C=CO.COC(=O)CP(C)C → COC(CP(C)C)OCC=O

| R | barrier (kcal/mol) | reaction energy (kcal/mol) |
|---|---|---|
| dimethylphosphino | 68.5 ± 0.8 | 9.9 ± 0.8 |
| fluoromethyl | 71.0 ± 0.7 | 9.1 ± 0.7 |
| carbamoyl | 70.7 ± 0.8 | 8.2 ± 0.8 |
| H | 68.0 ± 0.3 | 8.5 ± 0.3 |
| cyanomethyl | 68.6 ± 0.8 | 9.3 ± 0.8 |